Isomers by computed energy, eV (gas phase, electronic energies; best shapes found; ±0.02 eV)

COCOC(=O)ON  0.00
NOC1(O)COCO1  0.26
COCOC1(O)NO1  1.15

COCCCNBO  0.00
COCC(C)NBO  0.06
COCC1C[NH+]1[BH2-]O  2.45